Addition, calculated barrier and reaction energy (gas phase, no zero-point energy; relative to separate molecules; closed-shell steps only; machine-learned potential)

barrier, reaction energy in eV
C/C(S)=C/CBr.C/C=C/CPC → CP/C=C/[C@@H](C)[C@@](C)(S)CCBr: 1.62 ± 0.04, -0.73 ± 0.04
C=NSCOC.N#CC1CP1 → COCSNCN=C=C1CP1: 1.94 ± 0.03, 0.72 ± 0.03
C#CCC(C)O.N[C@@H]1N[C@H]1CO → C=C(C[C@H](C)O)N1[C@@H](N)[C@@H]1CO: 3.40 ± 0.09, -1.41 ± 0.04
BrC1=CCCN1.C/C=N/SC → CSN[C@@H](C)[C@@]1(Br)C=CCN1: 1.68 ± 0.03, -1.00 ± 0.03
C=CC(=C)CBr.N/C(F)=C/CO → C=CC(C)(CBr)OC/C=C(/N)F: 2.26 ± 0.04, -0.58 ± 0.04
CCN1CC1.S=CC1=CC1 → CCN1C[C@@H]1[C@H]1C/C1=C/S: 1.62 ± 0.03, -1.76 ± 0.03
C=C1NN1CC.CC=C=C(O)S → C/C=C(\C[C-]1N[NH+]1CC)C(O)=S: 0.89 ± 0.04, -0.82 ± 0.04
O=C=CCl.S=c1nc[nH]nc1Br → O=C(CCl)c1nc(=S)c(Br)n[nH]1: 2.07 ± 0.04, -1.64 ± 0.04
C=C1CC1(C)N.OC1(F)C=NC1 → C[C@@]1(N)C[C@H]1C[C@H]1N=C[C@@]1(O)F: 1.27 ± 0.04, -1.67 ± 0.04
C=C(CS)NN.NC1=CCC=N1 → C[C@@](CS)(NN)[C@@H]1CC=NC1=N: 1.37 ± 0.04, -1.33 ± 0.04
C=C1CC(=C)C1.ClCC1=NC1 → C=C1CC(CN2C=C2CCl)C1: 1.80 ± 0.03, 0.47 ± 0.03
C=CN(C)C=C.CNC/N=C\Br → C=CN(C)[C@@H](C)[C@H](Br)/N=C/NC: 1.45 ± 0.04, -1.42 ± 0.04
C=CC1=NON1C.NC(S)=C=CCN1OS1 → C[C@@H](C1=NON1C)[C@](N)(S)C#CCN1OS1: 1.30 ± 0.05, -0.85 ± 0.05
N#CC#CCl.N/C=C\C(=O)O → N#C/C(=C\Cl)C(C=N)C(=O)O: 1.42 ± 0.04, -1.37 ± 0.03
N/N=C/O.NC1=C(F)CC1 → N=C1CC[C@@]1(F)[C@@H](O)NN: 1.35 ± 0.03, -0.82 ± 0.03
NC1=C(Cl)SN1.NC1=CC=NC1 → N=C1CN=C[C@@H]1[C@@]1(Cl)SN[C@@H]1N: 1.75 ± 0.04, -0.98 ± 0.04
C1NNCON1.N=N/C(Br)=C/O → N/N=C(/Br)[C@@H](O)[C@@H]1NNCNO1: 1.96 ± 0.04, -0.96 ± 0.04
C#CC=N.CC1=C(Cl)PC1 → C=C(C=N)C1(C)CP=C1Cl: 0.87 ± 0.03, -1.88 ± 0.03
CC1C=CC1=S.ClC1OCCO1 → C[C@@H]1C(S)=C[C@H]1C1(Cl)OCCO1: 3.13 ± 0.04, -1.10 ± 0.04
C#CC=N.CC1=C(Cl)PC1 → C=C1CPC1(Cl)/C=C/C=N: 1.51 ± 0.03, -1.68 ± 0.03
C=CC(=C)CBr.N/C(F)=C/CO → C=C(CBr)CCOC/C=C(/N)F: 2.36 ± 0.04, -0.57 ± 0.04
NC1=C(Cl)SN1.NC1=CC=NC1 → NC1=CCN(C2(Cl)SN=C2N)C1: 1.83 ± 0.04, -0.99 ± 0.04
CC(S)C=S.S=C=C1OCP1 → C/C(S)=C\SS/C=C1/OCP1: 0.61 ± 0.04, -1.89 ± 0.03
N/C=C/B1CC1.N=CC(=O)CF → N=C/C(=C\F)OC(N)CB1CC1: 1.47 ± 0.04, 0.15 ± 0.04
C=CN(C)C=C.CNC/N=C\Br → C=CN(C)C(C)N(C)C/N=C\Br: 2.47 ± 0.04, -0.77 ± 0.04